Calculated relative energies of isomers, kJ/mol (gas phase, no zero-point energy; best shapes found; ±3 kJ/mol)

Cl[C@H]1[C@H]2C=CC[C@@H]1C=C2  0
ClCC1=CC=CCC=C1  19
ClCC1C=CC=CC=C1  21
ClC[C@@H]1[C@H]2C=CC=C[C@H]21  41
ClC[C@H]1[C@H]2C=CC=C[C@H]21  41
Cl[C@H]1[C@@H]2C=CC=CC[C@H]12  78
ClC[C@H]1C=C[C@H]2C=C[C@@H]21  265

N=C(CS)CC(N)S  0
N[C@H]1C[C@H](CS)NS1  3
N[C@H]1C[C@](N)(CS)S1  4
N=C(CS)CC([NH3+])[S-]  82